Calculated reactions (electronic energies, gas phase; relative to the pair in contact; products in contact)

FC(F)(F)CN=[C:1]=S.N#C[CH2-:2] → N#C[CH2:2]/[C:1]([S-])=N\CC(F)(F)F (addition): formed C1–C2; activation energy 1 ± 1 kcal/mol, energy change -34 ± 1 kcal/mol

FC(F)(F)[CH2:1]N=C=S.N#C[CH2-:2] → FC(F)(F)/[CH:1]=N/[C-]=S.N#C[CH3:2] (hydrogen transfer between molecules): broken C1–H3; formed H3–C2; activation energy 5 ± 1 kcal/mol, energy change -14 ± 1 kcal/mol

FC(F)(F)[CH2:1][N:2]=C=S.N#C[CH2-:3] → N#C[CH2:3][CH2:1]C(F)(F)F.[S-]C#[N:2] (substitution at carbon): broken C1–N2; formed C1–C3; activation energy 21 ± 1 kcal/mol, energy change -57 ± 1 kcal/mol

FC(F)(F)C[N:1]=C=S.N#C[CH2-:2] → N#C[CH2:2][N:1]([C-]=S)CC(F)(F)F (addition): formed N1–C2; activation energy 21 ± 1 kcal/mol, energy change 4 ± 1 kcal/mol

Cc1ccc([CH2:1]N=C=S)cc1.N#C[CH2-:2] → Cc1ccc(/[CH:1]=N\[C-]=S)cc1.N#C[CH3:2] (hydrogen transfer between molecules): broken C1–H3; formed H3–C2; activation energy 6 ± 1 kcal/mol, energy change -12 ± 1 kcal/mol

Cc1ccc([CH2:1][N:2]=C=S)cc1.N#C[CH2-:3] → Cc1ccc([CH2:1][CH2:3]C#N)cc1.[S-]C#[N:2] (substitution at carbon): broken C1–N2; formed C1–C3; activation energy 42 ± 2 kcal/mol, energy change -55 ± 1 kcal/mol

N#C[CH2-:2].S=[C:1]=NCC1CC1 → N#C[CH2:2]/[C:1]([S-])=N\CC1CC1 (addition): formed C1–C2; activation energy 4 ± 1 kcal/mol, energy change -27 ± 1 kcal/mol

N#C[CH2-:2].S=C=N[CH2:1]C1CC1 → N#C[CH3:2].S=[C-]/N=[CH:1]\C1CC1 (hydrogen transfer between molecules): broken C1–H3; formed H3–C2; activation energy 12 ± 1 kcal/mol, energy change 3 ± 1 kcal/mol

N#C[CH2-:2].S=C=NC[CH:1]1CC1 → N#C[CH3:2].S=C=NC[C-:1]1CC1 (hydrogen transfer between molecules): broken C1–H3; formed H3–C2; activation energy 24 ± 1 kcal/mol, energy change 20 ± 1 kcal/mol

N#C[CH2-:2].S=C=[N:1]CC1CC1 → N#C[CH2:2][N:1]([C-]=S)CC1CC1 (addition): formed N1–C2; activation energy 24 ± 1 kcal/mol, energy change 11 ± 1 kcal/mol

N#C[CH2-:4].S=[C:1]=NCC1[CH2:2][CH2:3]1 → N#C[CH2:4][CH2:2]C1CN=[C:1]([S-])[CH2:3]1 (two become one): broken C2–C3; formed C1–C3, C2–C4; activation energy 37 ± 1 kcal/mol, energy change -54 ± 1 kcal/mol

N#C[CH2-:3].S=C=NC[CH:1]1C[CH2:2]1 → N#C[CH2:3][CH:1](CN=C=S)C[CH2-:2] (two become one): broken C1–C2; formed C1–C3; activation energy 41 ± 1 kcal/mol, energy change 9 ± 1 kcal/mol

N#C[CH2-:2].S=C=NCCC[OH:1] → N#C[CH3:2].S=C=NCCC[O-:1] (hydrogen transfer between molecules): broken O1–H3; formed H3–C2; activation energy 1 ± 1 kcal/mol, energy change -4 ± 1 kcal/mol

N#C[CH2-:2].OCC[CH2:1]N=C=S → N#C[CH3:2].OCC/[CH:1]=N\[C-]=S (hydrogen transfer between molecules): broken C1–H3; formed H3–C2; activation energy 15 ± 1 kcal/mol, energy change 11 ± 1 kcal/mol

N#C[CH2-:3].OCC[CH2:1][N:2]=C=S → N#C[CH2:3][CH2:1]CCO.[S-]C#[N:2] (substitution at carbon): broken C1–N2; formed C1–C3; activation energy 18 ± 1 kcal/mol, energy change -42 ± 1 kcal/mol